Lowest calculated barriers found (electronic energies, gas phase; relative to the pair in contact; products in contact; ±0.04 eV)

From C=[N+]([O-])[O-].ClCc1ccc(Cl)cc1

| product | barrier (eV) | reaction energy (eV) | kind |
|---|---|---|---|
| O=[N+]([O-])CCc1ccc(Cl)cc1.[Cl-] | 0.67 | -1.78 | substitution at carbon |
| C[N+](=O)[O-].Cl[CH-]c1ccc(Cl)cc1 | 1.07 | 0.66 | hydrogen transfer between molecules |
| C[N+](=O)[O-].ClCc1[c-]cc(Cl)cc1 | 1.34 | 1.30 | hydrogen transfer between molecules |